Computed reactions, easiest found (gas phase, electronic energies; relative to separate molecules; products apart, ions in contact; machine-learned potential)

C=NSC(N)OC

| product | barrier (kcal/mol) | reaction energy (kcal/mol) |
|---|---|---|
| CN=S.COC=N | 45.5 ± 0.5 | 25.6 ± 2.1 |
| COC1NCNS1 | 49.6 ± 0.5 | -9.3 ± 0.5 |
| C=NSC=N.CO | 55.9 ± 0.5 | 13.1 ± 0.5 |

C/C(S)=C(/CCl)NCS

| product | barrier (kcal/mol) | reaction energy (kcal/mol) |
|---|---|---|
| C=C(NCS)C(C)=S.Cl | 24.5 ± 0.6 | 8.8 ± 0.6 |
| CC(S)/C(CCl)=[NH+]\C[S-] | 31.0 ± 0.6 | 21.4 ± 0.7 |
| C/C(S)=C(/CCl)[NH2+]C[S-] | 37.2 ± 0.6 | 26.9 ± 0.6 |
| CC(S)/C(CCl)=[NH+]/C[S-] | 40.2 ± 0.6 | 19.8 ± 0.6 |
| C=N/C(CCl)=C(\C)S.S | 43.1 ± 0.6 | 19.2 ± 0.6 |
| C[C@]1(S)SCN[C@@H]1CCl | 55.3 ± 2.1 | -11.6 ± 0.7 |
| CC(=S)/C(=C\Cl)NCS.[H][H] | 63.9 ± 0.6 | 34.1 ± 0.6 |

C#C/C=C/NC.O=C(O)C12[CH-][S+]1O2

| product | barrier (kcal/mol) | reaction energy (kcal/mol) |
|---|---|---|
| CN[C@H]1C=C=C[C@H]2SO[C@]21C(=O)O | 23.0 ± 0.9 | -12.8 ± 0.9 |
| C#CC(/C=N/C)C(O)(O)C12[CH-][S+]1O2 | 26.1 ± 0.9 | 1.0 ± 0.9 |
| C=C=CC(NC)[C-]1[S+]2OC12C(=O)O | 41.9 ± 0.9 | -19.9 ± 0.9 |
| C#C/C=C/[N-]C.O=C(O)C12C[S+]1O2 | 50.1 ± 2.2 | 35.3 ± 2.2 |